Computed reactant, transition state and product (gas phase, no zero-point energy; ±3 kJ/mol)

CC(C)(C)CSC(=O)CBr → CC(C)(C)CS.O=C=CBr

23
reactant, positions in Å
C -3.151 0.967 -1.814
C -1.975 0.123 -1.376
O -2.086 -1.041 -1.084
S -0.467 1.039 -1.339
C 0.688 -0.243 -0.803
Br -3.381 0.789 -3.730
C 1.063 -0.205 0.684
C 2.073 -1.330 0.911
C 1.706 1.132 1.036
C -0.164 -0.442 1.560
H -4.057 0.596 -1.347
H -2.998 2.022 -1.615
H 0.218 -1.193 -1.059
H 1.580 -0.114 -1.415
H 2.960 -1.191 0.290
H 1.637 -2.301 0.672
H 2.391 -1.348 1.953
H 2.037 1.131 2.075
H 1.002 1.954 0.908
H 2.576 1.325 0.406
H -0.906 0.344 1.420
H -0.634 -1.397 1.325
H 0.126 -0.447 2.612

23
transition state, 271 kJ/mol above the reactant
C -2.372 0.723 -2.684
C -0.978 0.537 -2.849
O -0.188 -0.110 -3.435
S -0.459 1.362 -1.000
C 0.279 -0.207 -0.452
Br -3.494 -0.096 -3.999
C 0.704 -0.214 1.019
C 1.415 -1.545 1.265
C 1.668 0.933 1.311
C -0.520 -0.115 1.925
H -1.883 0.778 -1.218
H -2.669 1.749 -2.499
H -0.450 -0.998 -0.645
H 1.136 -0.372 -1.108
H 2.309 -1.631 0.646
H 0.761 -2.388 1.038
H 1.717 -1.622 2.309
H 2.037 0.859 2.333
H 1.182 1.902 1.198
H 2.526 0.904 0.638
H -1.061 0.816 1.761
H -1.205 -0.945 1.744
H -0.217 -0.150 2.972

23
product, +153 kJ/mol relative to the reactant
C -2.435 0.299 -3.585
C -1.213 -0.179 -3.533
O -0.144 -0.633 -3.513
S -0.642 1.599 -0.728
C 0.212 0.050 -0.311
Br -3.613 -0.406 -4.873
C 0.726 -0.090 1.126
C 1.397 -1.461 1.219
C 1.745 0.997 1.445
C -0.431 -0.028 2.120
H -1.767 1.359 -0.045
H -2.761 1.088 -2.934
H -0.447 -0.782 -0.558
H 1.050 0.014 -1.008
H 2.219 -1.542 0.507
H 0.686 -2.261 1.010
H 1.800 -1.619 2.220
H 2.119 0.876 2.462
H 1.302 1.988 1.358
H 2.596 0.943 0.764
H -0.895 0.958 2.124
H -1.195 -0.769 1.879
H -0.071 -0.231 3.128

Changing bonds at start, saddle and product (Å; atoms numbered as listed): C1-H11 1.08, 1.55, 3.76; C2-S4 1.77, 2.09, 3.37; S4-H11 3.62, 1.55, 1.34


C/C=C(/N=C\O)C(=S)OC → CC/C(=N\C=O)C(=S)OC ([1,5] hydrogen shift)

19
reactant, positions in Å
C 0.446 1.122 2.343
C 0.633 -0.189 1.652
C 0.645 -0.432 0.331
N 0.891 -1.723 -0.202
C -0.026 -2.593 -0.113
O -1.247 -2.459 0.434
C 0.456 0.609 -0.714
S 1.290 2.005 -0.808
O -0.473 0.203 -1.579
C -0.763 1.051 -2.692
H 1.399 1.489 2.729
H -0.222 0.998 3.195
H 0.042 1.886 1.686
H 0.800 -1.052 2.288
H 0.125 -3.588 -0.509
H -1.317 -1.558 0.781
H 0.129 1.185 -3.300
H -1.105 2.024 -2.344
H -1.541 0.537 -3.244

19
transition state, 115 kJ/mol above the reactant
C -0.254 0.931 2.085
C 0.178 -0.405 1.542
C 0.565 -0.579 0.200
N 0.788 -1.766 -0.387
C 0.087 -2.784 0.121
O -0.661 -2.753 1.141
C 0.592 0.573 -0.759
S 1.719 1.738 -0.640
O -0.353 0.457 -1.676
C -0.388 1.444 -2.713
H 0.603 1.558 2.327
H -0.836 0.791 2.994
H -0.874 1.474 1.374
H 0.733 -1.026 2.246
H 0.097 -3.697 -0.469
H -0.626 -1.464 1.436
H 0.555 1.442 -3.255
H -0.553 2.431 -2.284
H -1.210 1.152 -3.354

19
product, -23 kJ/mol relative to the reactant
C -0.814 0.387 2.113
C 0.330 -0.480 1.588
C 0.265 -0.583 0.092
N -0.171 -1.578 -0.574
C -0.680 -2.714 0.053
O -1.733 -2.752 0.638
C 0.738 0.598 -0.715
S 1.956 1.570 -0.233
O 0.060 0.701 -1.843
C 0.440 1.736 -2.754
H -0.787 1.379 1.662
H -0.728 0.508 3.191
H -1.774 -0.074 1.888
H 1.287 -0.040 1.862
H -0.065 -3.608 -0.122
H 0.269 -1.478 2.019
H 1.476 1.603 -3.055
H 0.326 2.710 -2.282
H -0.231 1.628 -3.598

Changing bonds at start, saddle and product (Å; atoms numbered as listed): O6-H16 0.97, 1.32, 2.75; C2-H16 2.54, 1.33, 1.09